Calculated barriers (gas phase, electronic energies; relative to separate molecules; from a machine-learned potential, ±0.04 eV)

# O=C(CC(F)(F)F)OO.c1c[nH]cn1

| product | barrier (eV) | kind |
|---|---|---|
| C1=N[C@H]2O[C@H]2N1.O=C(O)CC(F)(F)F | 0.93 |  |
| OOC(O)(CC(F)(F)F)n1ccnc1 | 2.23 | addition |
| OO/C(=C\C(F)(F)F)OC1CNC=N1 | 2.25 | addition |

# CC(=O)OO.CN=[N+]=[N-]

| product | barrier (eV) | kind |
|---|---|---|
| CN1N=NOC1(C)OO | 1.18 | [3+2] cycloaddition |

# CN=[N+]=[N-].O=CCC(=O)OO

| product | barrier (eV) | kind |
|---|---|---|
| CN1N=NOC1CC(=O)OO | 0.79 | [3+2] cycloaddition |
| CN1N=NC(CC=O)(OO)O1 | 1.81 | [3+2] cycloaddition |